Lowest calculated barriers found (electronic energies, gas phase; products apart; closed-shell steps only)

reaction, barrier, reaction energy (kcal/mol)
NCc1ccc(CN)[nH]1 -> NCC1=NC(CN)C=C1 | 51.4 ± 0.6 | 13.9 ± 0.6
NCc1ccc(CN)[nH]1 -> NCC1=CCC2(CN2)N1 | 83.1 ± 0.7 | 34.5 ± 0.6
NCc1ccc(CN)[nH]1 -> C=N.NCc1ccc[nH]1 | 85.6 ± 0.6 | 24.8 ± 0.6
NCc1ccc(CN)[nH]1 -> N=C(/C=C\C=C/N)CN | 94.7 ± 0.6 | 25.0 ± 0.7
NCc1ccc(CN)[nH]1 -> NCC1=CCC(CN)=N1 | 102.5 ± 0.6 | 15.1 ± 0.6
NCc1ccc(CN)[nH]1 -> N=C(CN)CC#CCN | 118.7 ± 0.7 | 46.4 ± 0.6
Nc1ccc(-c2ccc(Cl)cc2)[nH]1 -> [NH3+]c1ccc(-c2ccc(Cl)cc2)[n-]1 | 51.6 ± 0.9 | 33.9 ± 0.9
Nc1ccc(-c2ccc(Cl)cc2)[nH]1 -> N=C1C=C[C-](c2ccc(Cl)cc2)[NH2+]1 | 75.7 ± 0.9 | 46.0 ± 0.9
Nc1ccc(-c2ccc(Cl)cc2)[nH]1 -> N=C1CC=C(c2ccc(Cl)cc2)N1 | 78.8 ± 0.9 | 7.6 ± 0.9
C=Cc1ccc(COC)[nH]1 -> C=CC1=CCC(=C)N1.C=O | 60.5 ± 0.8 | 30.1 ± 0.7
C=Cc1ccc(COC)[nH]1 -> C=CC1C=CC2(COC2)N1 | 88.0 ± 0.7 | 33.0 ± 0.7
C=Cc1ccc(COC)[nH]1 -> C.C=Cc1ccc(C=O)[nH]1 | 91.3 ± 2.1 | -7.7 ± 0.7
[SiH3]c1ccc[nH]1 -> [SiH3]C1C=CC=N1 | 48.5 ± 0.4 | 14.1 ± 0.4
[SiH3]c1ccc[nH]1 -> [SiH3]C1=NCC=C1 | 50.4 ± 0.4 | 18.5 ± 0.4
[SiH3]c1ccc[nH]1 -> [SiH2]=C1C=CCN1 | 77.5 ± 0.4 | 39.4 ± 0.5
C=CCc1ccc(O)[nH]1 -> C[C@@H]1C[C@@]12C=CC(O)=N2 | 52.1 ± 0.6 | 3.9 ± 0.7
C=CCc1ccc(O)[nH]1 -> C=CCC1=NC(O)C=C1 | 53.3 ± 0.6 | 14.1 ± 0.6
C=CCc1ccc(O)[nH]1 -> OC1=NC2(C=C1)CCC2 | 79.7 ± 2.1 | 4.4 ± 0.6
c1ccc(-c2ccc(C3CO3)[nH]2)cc1 -> C1=CC/C(=C2/C=CC(C3CO3)=N2)C=C1 | 64.1 ± 1.0 | 36.2 ± 1.0